Partners for COCSC: lowest calculated barriers found (gas phase, electronic energies; reactants and products apart; closed-shell steps only)

hydrogen chloride: CO.CSCCl, barrier 130 ± 2 kJ/mol, ΔE 1 ± 2 kJ/mol
methylenetrimethylphosphorane: CCP(C)(C)(C)OCSC, barrier 245 ± 3 kJ/mol, ΔE -125 ± 3 kJ/mol
vinyl alcohol: COC(CCO)SC, barrier 390 ± 2 kJ/mol, ΔE -92 ± 2 kJ/mol
trimethylamine: CCN(C)C.CSCO, barrier 414 ± 9 kJ/mol, ΔE -45 ± 3 kJ/mol